Computed reactions and barriers (gas phase, electronic energies; products apart, ions in contact; closed-shell steps only; ±0.5 kcal/mol)

C[C@H]1CNO[C@:1]1([F:2])[CH2:3]Cl>>CC1CNO/[C:1]1=[CH:3]/Cl.[FH:2]
broken C1-F2, C3-H4; formed F2-H4
barrier 51.6 kcal/mol, ΔE = 21.2 kcal/mol

C[C@H]1CNO[C@:1]1([F:2])[CH2:3][Cl:4]>>C[C@H]1CNO[C@:1]1([CH2:3][F:2])[Cl:4]
broken C1-F2, C3-Cl4; formed C1-Cl4, F2-C3
barrier 52.7 kcal/mol, ΔE = 6.6 kcal/mol

C[C@H]1CN[O:1][C@:2]1(F)[CH2:3]Cl>>CC(CN[OH:1])/[C:2](F)=[CH:3]/Cl
broken O1-C2, C3-H4; formed O1-H4
barrier 77.9 kcal/mol, ΔE = 20.6 kcal/mol

C[C@H:1]1CN[O:2][C@:3]1(F)CCl>>C/[C:1](CN[OH:2])=[C:3](/F)CCl
broken C1-H4, O2-C3; formed O2-H4
barrier 97.5 kcal/mol, ΔE = 19.6 kcal/mol


N[C:1](CO)(CF)[Br:2]>>[Br-:2].[NH2+]=[C:1](CO)CF
broken C1-Br2
barrier 21.2 kcal/mol, ΔE = 14.1 kcal/mol

N[C:1](CO)([Br:2])[CH2:3]F>>N/[C:1](CO)=[CH:3]\F.[BrH:2]
broken C1-Br2, C3-H4; formed Br2-H4
barrier 26.5 kcal/mol, ΔE = 22.7 kcal/mol

N[C:1](CO)([Br:2])[CH2:3][F:4]>>N[C:1](CO)([CH2:3][Br:2])[F:4]
broken C1-Br2, C3-F4; formed C1-F4, Br2-C3
barrier 36.2 kcal/mol, ΔE = -4.3 kcal/mol

N[C:1](CF)([Br:2])[CH2:3][OH:4]>>N[C:1](CF)([CH2:3][Br:2])[OH:4]
broken C1-Br2, C3-O4; formed C1-O4, Br2-C3
barrier 46.3 kcal/mol, ΔE = -0.5 kcal/mol

FC[C:2]([NH2:1])([Br:3])[CH2:4][OH:5]>>FC[C:2](=[NH:1])[CH2:4][Br:3].[OH2:5]
broken N1-H6, C2-Br3, C4-O5; formed Br3-C4, O5-H6
barrier 63.7 kcal/mol, ΔE = 13.6 kcal/mol

OCC(Br)([NH2:1])[CH2:2][F:3]>>OCC1(Br)[NH:1][CH2:2]1.[FH:3]
broken N1-H4, C2-F3; formed N1-C2, F3-H4
barrier 74.2 kcal/mol, ΔE = 31.3 kcal/mol